Computed reactions, easiest found (gas phase, electronic energies; relative to the pair in contact; products in contact; machine-learned potential, ±0.03 eV)

Reactions of COC(=O)CS(C)(=O)=O.[C-]#N

| product | barrier (eV) | reaction energy (eV) |
|---|---|---|
| C#N.COC(=O)C=S(C)(=O)[O-] | 0.28 | -0.05 |
| COC([O-])(C#N)CS(C)(=O)=O | 0.39 | 0.18 |
| C#N.C=S(=O)([O-])CC(=O)OC | 0.84 | 0.79 |
| COC(=O)CC#N.CS(=O)[O-] | 1.45 | -0.42 |
| CC#N.CS(=O)(=O)CC(=O)[O-] | 2.63 | -1.45 |
| COC(=O)CS(C)=O.N#C[O-] | 3.20 | -0.72 |